Calculated reaction energies (gas phase, no zero-point energy; reactants and products apart; closed-shell steps only; machine-learned potential, ±2 kJ/mol)

Reactions of COC(CN)C(C)C
- CC(C)/C=C/N.CO: ΔE = 48 kJ/mol
- C=C(OC)C(C)C.N: ΔE = 28 kJ/mol
- C=N.COCC(C)C: ΔE = 90 kJ/mol

---

Reactions of N=C/C(O)=N/C=S
- N=CC(=O)/N=C\S: ΔE = 7 kJ/mol

---

Reactions of FC1=CP1.O=C1CC(Br)C1
- F[C@@]1(O[C@H]2C[C@@H](Br)C2)C=P1: ΔE = -96 kJ/mol
- FC1=P[C@@H]1O[C@H]1C[C@@H](Br)C1: ΔE = -60 kJ/mol
- O[C@]1([C@@]2(F)C=P2)C[C@H](Br)C1: ΔE = -129 kJ/mol

---

Reactions of CC(=S)C(O)CC=O
- C[C@@]1(S)OC=C[C@H]1O: ΔE = 5 kJ/mol
- C=CO.CC(=S)C=O: ΔE = 104 kJ/mol
- C=C1S[C@@H](O)C[C@H]1O: ΔE = -26 kJ/mol
- CC1=C(O)CC(O)S1: ΔE = -36 kJ/mol
- C=C1SOCCC1O: ΔE = 59 kJ/mol
- CC(=S)C(O)/C=C\O: ΔE = 34 kJ/mol
- CC(=S)C=O.CC=O: ΔE = 65 kJ/mol
- CC=S.O=CCC=O: ΔE = 93 kJ/mol